Computed reactions and their energies (electronic energies, gas phase; products apart; machine-learned potential, ±0.8 kcal/mol)

reactant: C[C@@H](F)[C@H](C)OC(=O)C(=O)Br
product: C=CC(C)F.O=C(O)C(=O)Br
reaction energy: 19.3 kcal/mol

reactant: C[C@@H](F)[C@H](C)OC(=O)C(=O)Br
product: C/C=C(/C)F.O=C(O)C(=O)Br
reaction energy: 15.0 kcal/mol

reactant: C[C@@H](F)[C@H](C)OC(=O)C(=O)Br
product: C[C@@H](F)[C@H](C)C(=O)Br.O=C=O
reaction energy: -25.0 kcal/mol